Computed reactions, easiest found (electronic energies, gas phase; reactants and products apart; machine-learned potential)

reactant: CNC#CN=O.S=C(Cl)N1CO1
product: CN(C#CN=O)C(S)(Cl)N1CO1
barrier: 27.4 ± 0.8 kcal/mol
reaction energy: -12.5 ± 0.8 kcal/mol

* * *

reactant: C#CC(N)C(=C)S
product: C=C1SC[C-]2[NH2+]C12
barrier: 54.8 ± 0.5 kcal/mol
reaction energy: 19.8 ± 0.5 kcal/mol

reactant: C#CC(N)C(=C)S
product: C=C1SCC=C1N
barrier: 57.9 ± 2.1 kcal/mol
reaction energy: -44.0 ± 0.5 kcal/mol

reactant: C#CC(N)C(=C)S
product: C#CS.C=C=CN
barrier: 69.6 ± 0.5 kcal/mol
reaction energy: 37.3 ± 0.5 kcal/mol

* * *

reactant: C=C=C/C(S)=C(/F)OCC
product: C=C/C=C([S-])/C(F)=[O+]/CC
barrier: 31.1 ± 0.7 kcal/mol
reaction energy: 6.0 ± 2.1 kcal/mol

reactant: C=C=C/C(S)=C(/F)OCC
product: C=C/C=C(/S)[C-](F)/[O+]=C\C
barrier: 41.2 ± 0.7 kcal/mol
reaction energy: 32.1 ± 2.1 kcal/mol

reactant: C=C=C/C(S)=C(/F)OCC
product: C#CC.CCOC(F)=C=S
barrier: 55.1 ± 0.7 kcal/mol
reaction energy: 41.1 ± 0.7 kcal/mol

reactant: C=C=C/C(S)=C(/F)OCC
product: C=C=CC(S)(CC)C(=O)F
barrier: 61.7 ± 0.7 kcal/mol
reaction energy: -26.0 ± 0.7 kcal/mol